Hydrogen transfer between molecules, calculated reaction energy (gas phase, no zero-point energy; relative to the pair in contact; products in contact; machine-learned potential)

reaction energy in kJ/mol
- Brc1ccco1.C[O-] → Brc1[c-]cco1.CO: 3 ± 2
- Fc1ccc(-c2ccco2)cc1.[OH3+] → FC1C=CC(=C2C=CC=[O+]2)C=C1.O: -5 ± 4
- CC#[O+].FC(F)(F)Oc1ccco1 → C=C=O.FC(F)(F)/[O+]=C1\CC=CO1: 41 ± 4
- C[O-].N#Cc1ccc(C=O)cc1 → CO.N#CC1=C=C/C(=C/[O-])C=C1: -8 ± 4
- C=[NH2+].Oc1ccco1 → C=N.[OH+]=C1C=CCO1: 4 ± 2
- OCc1ccco1.[NH4+] → N.OCC1=[O+]CC=C1: 4 ± 2
- C=C[O-].CC(=O)C=O → C=C([O-])C=O.C=CO: 20 ± 1
- [CH2-]C#N.c1coc(-c2ccco2)c1 → CC#N.[c-]1ccc(-c2ccco2)o1: 18 ± 4
- C=C[O-].NCC=O → CC=O.N/C=C/[O-]: 22 ± 2
- [O-]O.c1ccoc1 → OO.[c-]1ccco1: 2 ± 1